Lowest calculated barriers found (gas phase, electronic energies; reactants and products apart; closed-shell steps only)

C/C=C1\CON1.C/N=C1N=CC\1=N/F

| product | barrier (kcal/mol) | reaction energy (kcal/mol) | kind |
|---|---|---|---|
| C=N[C@@]1([C@H](C)[C@H]2CON2)N=C/C1=N\F | 37.9 ± 1.1 | -25.2 ± 1.0 | addition |

C=C(C)C(F)ON

| product | barrier (kcal/mol) | reaction energy (kcal/mol) | kind |
|---|---|---|---|
| CC(C)=CF.N=O | 52.9 ± 0.5 | 31.6 ± 0.5 |  |